Addition, calculated barrier (gas phase, no zero-point energy; relative to separate molecules; closed-shell steps only; machine-learned potential)

(barrier; kJ/mol)
CC(=C=N)CO.CN/N=C/CN → C/N=N/[C@H](CN)[C@](C)(C=N)CO: 159 ± 4
C/C(N)=C\C=N.C1=C2CC2NO1 → C/C(N)=C\[C@H](N)[C@H]1ONC2=C1C2: 181 ± 9
CC(=S)/N=C\Br.CC1CN2ON=C12 → C/C(S)=N/[C@H](Br)[C@H]1[C@H](C)C2=NON21: 168 ± 4
C=C(F)/C=N/C.ClC1N=CS1 → C/N=C/[C@](C)(F)[C@H]1N=C(Cl)S1: 145 ± 3
CC1CSC1=S.CNN=C=N → CNN(C#N)[C@]1(S)SC[C@H]1C: 96 ± 3
CC=C1COC1.COCC(S)S → COC[C@H](S)S[C@H](C)C1COC1: 199 ± 9
C#CCN(C)P.CCCC(=S)S → CCCC(=S)S/C=C/CN(C)P: 100 ± 4
C=C1PCC1=S.CC(C=N)C=O → CC1=C(SC(=O)C(C)C=N)CP1: 112 ± 4
C=NCF.O=c1ocns1 → O=c1oc(CNCF)ns1: 225 ± 3
C=C1PCC1=S.CC(C=N)C=O → C/C(C=O)=C/NC1(C)PCC1=S: 121 ± 4
FC1([SiH3])CC1.N=COC=O → N=COCO[SiH2]C1(F)CC1: 156 ± 3
F/C(Cl)=C\S.O=NCN1ON1S → F[C@H](Cl)[C@H](S)O/N=C/N1ON1S: 144 ± 4
C=CCNCl.CCN1CC1S → CCN1C[C@H]1S[C@H](C)CNCl: 194 ± 3
C#CC(C)N=C.C1N=N[C@H]2O[C@@H]12 → C=N[C@H](C)C(=C)N1N=C[C@@H]2O[C@@H]21: 191 ± 4
C/C(N)=C\C=N.C=CC[SiH3] → C=C(N)C(C=N)CCC[SiH3]: 172 ± 3
C#CC(C)N=C.C1N=N[C@H]2O[C@@H]12 → C=N[C@H](C)C(=C)N1C[C@@H]2OC2=N1: 329 ± 4
CC1C=CC1=S.NC(F)C(O)O → C[C@H]1C[C@H](N[C@H](F)C(O)O)C1=S: 244 ± 4
C/C(Br)=C(\N)F.CCC(S)CC → CCC(S)(CC)[C@](N)(F)[C@H](C)Br: 334 ± 9
C#CCN(C)P.CCCC(=S)S → C=C(CN(C)P)C(C)CC(=S)S: 324 ± 9
C#C/C=C/CO.C=C(CCl)PC → C=C=C[C@H](CO)[C@H](Cl)C(=C)PC: 204 ± 9
C=NNCN.O=CCl → C=NN(CN)C(O)Cl: 132 ± 3
C1=CC2CN2S1.COC#CC=S → COC(=C=CS)C12C=CSN1C2: 204 ± 4
C=NN=C.OCOC(O)=S → C=NN(C)SC(=O)OCO: 208 ± 3
COC(=O)CP.N/C(Cl)=C\P → COC(O)(CP)N/C(Cl)=C\P: 193 ± 3
C=C/C(C)=N\N.O=C1SC=NOS1=O → C=CC(C)(N=N)C1(O)SC=NOS1=O: 95 ± 4